Loss of carbon monoxide, calculated barrier and reaction energy (gas phase, electronic energies; products apart; closed-shell steps only)

barrier, reaction energy in kJ/mol
CC1(C=O)COC1=O → CC(=C=O)CO.[C-]#[O+]: 271 ± 1, +69 ± 1
CCC(C)(CC(=O)F)C(C)C → CCC(C)(CF)C(C)C.[C-]#[O+]: 390 ± 3, +83 ± 3
CC(=C=O)CC(C)(Cl)CO → C[C@H]1C[C@](C)(Cl)CO1.[C-]#[O+]: 272 ± 3, -37 ± 3
CC1(C=O)COC1=O → CC1(C=O)CO1.[C-]#[O+]: 362 ± 1, +103 ± 1
O=CC#COC=O → O=CC#CO.[C-]#[O+]: 204 ± 1, +11 ± 1